Calculated reactions, lowest barriers found (electronic energies, gas phase; products apart, ions in contact)

Reactions of C=C1C[N+]#CC(C)[SiH-]1
* [C-]#[N+]CC(=C)/[SiH]=C/C, activation energy 21.2 ± 0.6 kcal/mol, ΔE +0.2 ± 0.6 kcal/mol  (ring opening)
* C=C1CN=C=C(C)[SiH2]1, activation energy 40.7 ± 0.6 kcal/mol, ΔE -17.2 ± 0.6 kcal/mol  ([1,2] hydrogen shift)
* C=C1CN=C=CC[SiH2]1, activation energy 45.5 ± 0.6 kcal/mol, ΔE -21.9 ± 0.6 kcal/mol

---

Reactions of O=C(S)C[SiH3]
* C=C(S)O[SiH3], activation energy 31.3 ± 0.4 kcal/mol, ΔE -1.7 ± 0.3 kcal/mol  ([1,3] shift of a group)
* OC(=S)C[SiH3], activation energy 32.1 ± 0.4 kcal/mol, ΔE +1.0 ± 0.3 kcal/mol  ([1,3] hydrogen shift)
* O=C1C[SiH2]S1.[H][H], activation energy 55.9 ± 0.3 kcal/mol, ΔE +5.2 ± 0.3 kcal/mol  (loss of hydrogen)
* O=C=C[SiH3].S, activation energy 61.9 ± 0.4 kcal/mol, ΔE +22.1 ± 0.3 kcal/mol  (loss of hydrogen sulfide)
* O/C(S)=C\[SiH3], activation energy 62.9 ± 0.4 kcal/mol, ΔE +15.5 ± 0.4 kcal/mol  ([1,3] hydrogen shift)
* C[SiH3].O=C=S, activation energy 70.5 ± 0.3 kcal/mol, ΔE -8.2 ± 0.3 kcal/mol

---

Reactions of CC/C(OC)=C(\C)OCl
* CC/C(=[O+]/C)C(C)=O.[Cl-], activation energy 0.5 ± 0.6 kcal/mol, ΔE -0.6 ± 2.1 kcal/mol  (dissociation)